C1O[C@@H]1[C@H]1CO1 with 9 partners: lowest calculated barriers found (gas phase, no zero-point energy; relative to separate molecules; closed-shell steps only)

- phosphaethene → C1C[C@@H]([C@H]2CO2)OP1 (barrier 160 ± 9 kJ/mol, reaction energy -281 ± 2 kJ/mol)
- 1,3-butadiene → C=CCC[C@@H](C=O)[C@@H]1CO1 (barrier 167 ± 2 kJ/mol, reaction energy -178 ± 2 kJ/mol)
- dimethylamine → CN(C)C[C@@H](O)[C@@H]1CO1 (barrier 181 ± 3 kJ/mol, reaction energy -152 ± 3 kJ/mol)
- vinyl alcohol → O=CC[C@@H](CO)[C@H]1CO1 (barrier 191 ± 2 kJ/mol, reaction energy -186 ± 2 kJ/mol)
- ethanol → CCOC[C@@H](O)[C@@H]1CO1 (barrier 196 ± 2 kJ/mol, reaction energy -130 ± 2 kJ/mol)
- ammonia → N[C@@H](CO)[C@H]1CO1 (barrier 207 ± 2 kJ/mol, reaction energy -120 ± 2 kJ/mol)
- furan → O[C@@H](Cc1ccco1)[C@H]1CO1 (barrier 233 ± 2 kJ/mol, reaction energy -180 ± 2 kJ/mol)
- formonitrile oxide → C#[N+]O[C@@H](C[O-])[C@@H]1CO1 (barrier 269 ± 3 kJ/mol, reaction energy +192 ± 9 kJ/mol)
- acetic acid → O=C(O)C[C@@H](CO)[C@H]1CO1 (barrier 280 ± 9 kJ/mol, reaction energy -147 ± 2 kJ/mol)